Calculated reactions (electronic energies, gas phase; closed-shell steps only; ±0.4 kcal/mol)

C[C@@H]1CCC(C)(C)[C@H]1[C:1]#C[OH:2] → C[C@@H]1CCC(C)(C)[C@H]1[CH:1]=C=[O:2] (rearrangement): broken O2–H3; formed C1–H3; Ea = 60.6 kcal/mol, ΔE = -29.8 kcal/mol